Computed reactions and their energies (gas phase, electronic energies; relative to separate molecules; products apart, ions in contact)

# C[C@@H](CBr)[C@@]1(N)CN1
  CC(CBr)C(=N)CN   ΔE = -12.8 ± 0.6 kcal/mol
  Br.C=C(C)C1(N)CN1   ΔE = 20.5 ± 0.6 kcal/mol
  CC(CBr)C1=NC1.N   ΔE = 23.2 ± 0.6 kcal/mol
  CC(C)(Br)C1(N)CN1   ΔE = -3.2 ± 0.6 kcal/mol

# BCOC#CBr.CCC#CP
  BCO/C(=C\Br)C(=C=P)CC   ΔE = -58.0 ± 0.8 kcal/mol

# O=P(O)(O)CB(O)O
  C=P(O)(O)OB(O)O   ΔE = 22.4 ± 0.6 kcal/mol
  O.O=P(=O)CB(O)O   ΔE = 47.9 ± 0.6 kcal/mol
  C=P(O)(O)O.O=BO   ΔE = 74.6 ± 0.6 kcal/mol
  OB(O)C=P(O)(O)O   ΔE = 28.0 ± 0.6 kcal/mol
  CB(O)O.O=P(=O)O   ΔE = 50.2 ± 0.6 kcal/mol

# CC/C=C(\NS)P(C)CC
  C/C=C\C(=N)P(C)CC.S   ΔE = 4.3 ± 0.7 kcal/mol
  C=C.CCC/C(NS)=P/C   ΔE = 24.9 ± 0.7 kcal/mol
  CCC/C(=N/S)P(C)CC   ΔE = -6.4 ± 0.7 kcal/mol
  C.C=C/C(=N/S)P(C)CC   ΔE = 14.7 ± 0.7 kcal/mol

# CC(N)([O-])Cc1ccc(Cl)cc1
  CC(N)(O)Cc1[c-]cc(Cl)cc1   ΔE = 12.0 ± 0.8 kcal/mol
  CC(N)=O.[CH2-]c1ccc(Cl)cc1   ΔE = -4.2 ± 0.8 kcal/mol
  CC(N)(O)[CH-]c1ccc(Cl)cc1   ΔE = 9.6 ± 0.8 kcal/mol
  CC(N)(O)Cc1c[c-]c(Cl)cc1   ΔE = 20.6 ± 0.8 kcal/mol
  CC1(N)C[C-]2C=CC(Cl)(C=C2)O1   ΔE = 64.6 ± 1.0 kcal/mol

# NCC/C(N)=C/S
  N=C(CS)CCN   ΔE = 1.6 ± 0.5 kcal/mol
  NC1(CS)CCN1   ΔE = 10.2 ± 0.5 kcal/mol
  C=C/C(N)=C/S.N   ΔE = 13.2 ± 0.5 kcal/mol